Calculated reaction energies (gas phase, no zero-point energy; reactants and products apart; closed-shell steps only; ±0.6 kcal/mol)

Start: CC/C(S)=C/Br
→ CCC(=S)CBr: reaction energy -2.1 kcal/mol
→ CC[C@@H]1S[C@@H]1Br: reaction energy 0.5 kcal/mol
Start: C=C(F)C(C)=O.ClCC1=CS1
→ CC1=C(F)C[C@@H]2S[C@]2(CCl)O1: reaction energy -59.8 kcal/mol
→ C=C(F)[C@@](C)(O)[C@H]1S/C1=C\Cl: reaction energy -38.0 kcal/mol
→ C=C(F)C(=C)OC1(CCl)CS1: reaction energy -34.9 kcal/mol
Start: COC(C)(SC)C(C)C
→ C=C(OC)C(C)C.CS: reaction energy 19.8 kcal/mol
→ C=C(SC)C(C)C.CO: reaction energy 20.1 kcal/mol
→ C=S.COC(C)C(C)C: reaction energy 28.5 kcal/mol
→ C.C=CC(C)(OC)SC: reaction energy 21.0 kcal/mol
→ COC(C)(C)C(C)SC: reaction energy 2.2 kcal/mol